Easiest reactions found, calculated (gas phase, electronic energies; products apart; closed-shell steps only; machine-learned potential, ±0.02 eV)

{
 "reactant": "C/C=N\\C(F)=N\\P(C)S",
 "reactions_ev": [
  {
   "product": "C=C/N=C(/F)NP(C)S",
   "barrier": 1.28,
   "reaction_energy": -0.07,
   "type": "[1,5] hydrogen shift"
  }
 ]
}

{
 "reactant": "C=NN(CCl)C(C)N",
 "reactions_ev": [
  {
   "product": "C/N=N/CCl.C=CN",
   "barrier": 2.42,
   "reaction_energy": 1.09
  },
  {
   "product": "C/N=N/CCl.CC=N",
   "barrier": 2.67,
   "reaction_energy": 0.96
  },
  {
   "product": "C#N.CC(N)NCCl",
   "barrier": 2.85,
   "reaction_energy": -0.29,
   "type": "loss of hydrogen cyanide"
  }
 ]
}